Calculated reaction energies (electronic energies, gas phase; products apart; closed-shell steps only; machine-learned potential, ±2 kJ/mol)

reaction, reaction energy (kJ/mol)
O=C=NC1CCC1>>C1=CCC1.N#CO,+204
O=C=NC1CCC1>>C1=CCC1.N=C=O,+100
O=C=NC1CCC1>>N#COC1CCC1,+99
O=C=NC1CCC1>>O=CN=C1CCC1,+61
O=C=NC1CCC1>>C=C(CC)N=C=O,-31
O=C=NC1CCC1>>OC1=N[C@H]2C[C@@H]1C2,+81